Calculated start, saddle point and product (electronic energies, gas phase; ±6 kJ/mol)

C/C=C1\CCCC(=S)C1=N → CCC12CCCC(=S)C1=N2

21
reactant, positions in Å
C -0.0 2.6 -1.3
C 0.5 1.3 -1.3
C 0.1 0.3 -0.5
C -1.0 0.4 0.5
C -1.2 -1.0 1.2
C 0.1 -1.5 1.8
C 1.1 -1.7 0.7
S 2.5 -2.6 1.0
C 0.8 -1.1 -0.6
N 1.2 -1.7 -1.7
H -0.4 2.9 -2.3
H -0.9 2.7 -0.7
H 0.7 3.4 -1.0
H 1.4 1.1 -2.0
H -1.9 0.8 0.0
H -0.7 1.1 1.3
H -1.7 -1.7 0.5
H -2.0 -0.8 2.0
H 0.5 -0.8 2.5
H -0.1 -2.5 2.3
H 0.8 -1.1 -2.5

21
transition state, 294 kJ/mol above the reactant
C -0.6 2.0 -2.0
C 0.4 1.0 -1.5
C 0.1 0.2 -0.4
C -0.7 0.5 0.8
C -1.0 -0.7 1.6
C 0.3 -1.4 1.9
C 1.1 -1.9 0.7
S 2.0 -3.2 0.7
C 0.9 -1.0 -0.5
N 1.5 -1.2 -1.6
H -0.4 2.4 -3.0
H -1.6 1.6 -2.0
H -0.6 2.9 -1.4
H 1.4 1.4 -1.6
H -1.6 1.0 0.5
H -0.2 1.3 1.4
H -1.6 -1.4 1.0
H -1.5 -0.5 2.5
H 1.0 -0.7 2.5
H 0.2 -2.3 2.6
H 0.7 0.0 -2.2

21
product, 122 kJ/mol relative to the reactant
C -1.4 0.5 -1.9
C 0.1 0.8 -1.9
C 0.7 0.5 -0.5
C 0.3 1.1 0.7
C -0.5 0.1 1.6
C 0.3 -1.2 1.9
C 0.8 -1.9 0.6
S 0.8 -3.5 0.3
C 1.3 -0.8 -0.3
N 2.2 -0.0 -0.5
H -1.8 0.8 -2.9
H -1.6 -0.5 -1.8
H -1.9 1.1 -1.2
H 0.3 1.9 -2.1
H -0.4 2.0 0.5
H 1.1 1.5 1.3
H -1.4 -0.2 1.1
H -0.8 0.5 2.6
H 1.2 -0.9 2.5
H -0.2 -1.9 2.5
H 0.6 0.2 -2.6

Changing bonds at start, saddle and product (Å; atoms numbered as listed): N10–H21 1.02, 1.60, 2.67; C2–H21 2.65, 1.24, 1.09; C3–N10 2.46, 2.34, 1.55